Isomers by computed energy, kJ/mol (electronic energies, gas phase; best shapes found; ±3 kJ/mol)

C/C(S)=C1/N=C(N)N(O)C1=O  0
C/C(S)=C1/NC(=N)N(O)C1=O  32
CC(=S)C1=NC(N)N(O)C1=O  92
C/C(S)=C1\C(=O)N(O)C2NN12  227
CC(=S)C1=C(O)N(O)C2NN12  263

O=P(O)(O)OP(=O)(O)OCOC(F)(F)F  0
O=P([O-])(OCOC(F)(F)F)O[P+](O)(O)O  39
O=P([O-])([OH2+])OP(=O)(O)OCOC(F)(F)F  101
O=P1(O)OC(OC(F)(F)F)P(O)(O)(O)O1  136